[R]CN=C=S with imidazole ([4+2] cycloaddition): calculated barriers for 5 substituents R (gas phase, no zero-point energy; relative to separate molecules; lowest routes found; ±0.8 kcal/mol)

R = ethyl: CCCN=C=S.c1c[nH]cn1 → CCCN1C(=S)[C@H]2N=C[C@@H]1N2

| R | barrier (kcal/mol) | reaction energy (kcal/mol) |
|---|---|---|
| fluoromethyl | 34.3 | 10.4 |
| 4-cyanophenyl | 34.4 | 10.5 |
| formyl | 35.5 | 13.0 |
| ethyl | 38.1 | 13.5 |
| dimethylphosphino | 39.6 | 13.2 |